Calculated start, saddle point and product (electronic energies, gas phase; machine-learned potential, ±0.6 kcal/mol)

C=C1OBCC1(C)C → CC1(C)CBCC1=O ([1,3] shift of a group)

19
reactant, positions in Å
C 1.156 -1.414 1.395
C 0.967 -0.504 0.448
O 2.051 0.036 -0.239
B 1.675 1.162 -0.908
C 0.152 1.446 -0.660
C -0.324 0.102 -0.067
C -1.376 0.250 1.022
C -0.861 -0.785 -1.195
H 0.313 -1.819 1.930
H 2.149 -1.758 1.640
H 2.494 1.762 -1.522
H -0.429 1.757 -1.527
H 0.070 2.250 0.082
H -0.998 0.843 1.854
H -2.261 0.742 0.619
H -1.682 -0.723 1.409
H -1.753 -0.333 -1.631
H -1.119 -1.773 -0.816
H -0.120 -0.907 -1.987

19
transition state, 50.6 kcal/mol above the reactant
C 1.572 -0.195 1.290
C 0.927 -0.688 0.118
O 1.716 -0.764 -0.890
B 1.641 0.885 -0.066
C 0.126 1.274 -0.440
C -0.476 -0.161 -0.199
C -1.464 -0.226 0.951
C -1.053 -0.782 -1.456
H 0.979 0.065 2.154
H 2.578 -0.546 1.465
H 2.697 1.373 -0.262
H -0.026 1.614 -1.463
H -0.315 1.999 0.247
H -1.099 0.281 1.842
H -2.393 0.263 0.654
H -1.696 -1.259 1.214
H -1.924 -0.210 -1.774
H -1.370 -1.811 -1.276
H -0.320 -0.782 -2.259

19
product, 21.8 kcal/mol relative to the reactant
C 1.822 -0.086 0.866
C 0.860 -0.956 0.074
O 1.069 -2.091 -0.281
B 1.435 1.370 0.451
C 0.103 1.295 -0.374
C -0.406 -0.154 -0.265
C -1.366 -0.287 0.921
C -1.064 -0.682 -1.528
H 1.521 -0.154 1.923
H 2.852 -0.429 0.820
H 2.047 2.358 0.698
H 0.420 1.501 -1.408
H -0.658 2.044 -0.151
H -0.923 0.082 1.847
H -2.266 0.296 0.727
H -1.655 -1.328 1.070
H -1.970 -0.115 -1.745
H -1.325 -1.733 -1.414
H -0.392 -0.597 -2.383

Changing bonds at start, saddle and product (Å; atoms numbered as listed): O3–B4 1.36, 1.85, 3.56; C1–B4 3.49, 1.73, 1.56